Loss of ethylene: 6 computed examples (gas phase, electronic energies; products apart; closed-shell steps only; machine-learned potential, ±0.02 eV)

(barrier, reaction energy; eV)
C/C=N/C(Cl)(CC)OC | C=C.CC/N=C(\Cl)OC | 2.64 | 1.06
CCO/C(=C/F)CO | C=C.O=C(CO)CF | 1.98 | 0.19
CCNCF | C=C.NCF | 3.42 | 0.87
CCOCCN | C=C.NCCO | 3.14 | 0.75
CCC(C)(S)C#CN | C=C.CC(S)=C=CN | 2.53 | 0.96
[BH3-]/[O+]=C/CCCl | C=C.[BH3-]/[O+]=C/Cl | 2.99 | 1.25